Calculated barriers for different R in [R]CC(=O)Cl ([1,3] hydrogen shift) (electronic energies, gas phase; closed-shell steps only; lowest routes found)

R = methoxycarbonyl: COC(=O)CC(=O)Cl → COC(=O)/C=C(/O)Cl

R,barrier / kJ/mol,reaction energy / kJ/mol
methoxycarbonyl,289 ± 2,64 ± 2
phenyl,304 ± 3,74 ± 3
4-methylphenyl,304 ± 3,74 ± 3
dimethylamino,318 ± 2,93 ± 2
2-hydroxyethyl,322 ± 2,80 ± 2
H,323 ± 1,86 ± 1
hydroxy,325 ± 1,74 ± 1